Loss of carbon dioxide, calculated barrier (electronic energies, gas phase; closed-shell steps only; from a machine-learned potential, ±0.6 kcal/mol)

(barrier; kcal/mol)
C=C(OC(=O)O)P(C)C | C=C(O)P(C)C.O=C=O | 40.6
CC#CC(C)(CO)CC(=O)O | CC#CC(C)(C)CO.O=C=O | 76.9
CN(C(=O)O)C([SiH3])CN | CNC([SiH3])CN.O=C=O | 43.0
C[C@H]1CCO[C@@]1(C)C(=O)O | C[C@H]1CCO[C@@H]1C.O=C=O | 77.8
C=C(CO)NC(=O)O | C=C(N)CO.O=C=O | 47.1
CC(C)(NN)C(=O)O | CC(C)NN.O=C=O | 76.7